Isomers, calculated energies in kcal/mol (gas phase, no zero-point energy; best shapes found; machine-learned potential, ±0.5 kcal/mol)

| isomer | energy |
|---|---|
| [SiH3][SiH2]OCc1ccccc1 | 0 |
| C1=CC2C=C(C1)CO[SiH2][SiH2]2 | 21 |
| [SiH3][Si@H]1OCC2=C[C@H]1C=CC2 | 46 |
| [SiH3][Si@H]1OCC2=C[C@@H]1C=CC2 | 47 |

---

| isomer | energy |
|---|---|
| CC1(N)CO[SiH2]O1 | 0 |
| C[SiH](N)OCC=O | 6 |
| CC(=O)CO[SiH2]N | 9 |
| CC1(O)CO[SiH2]N1 | 13 |
| C/C(O)=C\O[SiH2]N | 22 |
| C=C(O)CO[SiH2]N | 22 |